Computed reactant, transition state and product (gas phase, no zero-point energy; ±3 kJ/mol)

C/C=C(C=O)/N=C/C=N → C=CC(=C\O)/N=C/C=N ([1,5] hydrogen shift)

Reactant (Å):
C -1.940 -1.997 0.572
C -0.738 -1.191 0.202
C -0.411 0.025 0.680
C -1.180 0.740 1.726
O -2.329 0.497 2.023
N 0.789 0.685 0.343
C 1.131 0.733 -0.884
C 2.401 1.358 -1.262
N 2.741 1.374 -2.491
H -2.799 -1.694 -0.029
H -2.222 -1.847 1.609
H -1.758 -3.054 0.389
H -0.036 -1.640 -0.491
H -0.613 1.541 2.226
H 0.517 0.335 -1.696
H 2.987 1.778 -0.444
H 3.641 1.835 -2.607

Transition state (Å), 126 kJ/mol above it:
C -2.021 -1.790 0.403
C -0.800 -1.165 0.093
C -0.484 0.116 0.565
C -1.108 0.497 1.768
O -2.129 -0.080 2.251
N 0.671 0.827 0.226
C 1.172 0.651 -0.939
C 2.406 1.346 -1.303
N 2.925 1.142 -2.451
H -2.934 -1.254 0.151
H -2.168 -1.170 1.607
H -2.087 -2.859 0.260
H 0.017 -1.744 -0.330
H -0.597 1.245 2.373
H 0.726 0.013 -1.704
H 2.815 2.011 -0.542
H 3.776 1.690 -2.559

Product (Å), at +22 kJ/mol:
C -2.004 -1.644 -0.179
C -0.758 -1.281 0.140
C -0.395 0.004 0.762
C -0.998 0.461 1.880
O -2.003 -0.134 2.543
N 0.650 0.797 0.285
C 1.222 0.491 -0.821
C 2.313 1.331 -1.309
N 2.885 1.045 -2.414
H -2.837 -0.962 -0.059
H -2.207 -0.968 2.101
H -2.214 -2.617 -0.599
H 0.057 -1.974 -0.049
H -0.667 1.383 2.335
H 0.942 -0.355 -1.449
H 2.574 2.180 -0.676
H 3.617 1.720 -2.621

Bond lengths, start to saddle to product (Å; atoms in order): C1–H11 1.09, 1.36, 2.39; O5–H11 2.38, 1.27, 0.97


C=C=C(C)N(N)CF → C=C[C-](C)[N+](=N)CF ([1,4] hydrogen shift)

Reactant (Å):
C 0.732 2.209 1.482
C 0.563 1.073 0.853
C 0.431 -0.108 0.290
C 1.606 -1.022 0.093
N -0.839 -0.599 -0.113
N -1.914 0.315 -0.041
C -0.891 -1.366 -1.296
F -0.525 -0.623 -2.429
H 0.976 3.120 0.949
H 0.638 2.277 2.559
H 1.410 -1.995 0.542
H 2.485 -0.591 0.562
H 1.816 -1.165 -0.967
H -1.617 1.205 -0.434
H -2.095 0.481 0.941
H -1.912 -1.693 -1.446
H -0.198 -2.201 -1.240

Transition state (Å), 143 kJ/mol above it:
C 0.605 1.829 1.854
C 0.013 0.828 1.194
C 0.350 0.003 0.123
C 1.649 -0.710 -0.075
N -0.736 -0.262 -0.631
N -1.867 0.429 -0.235
C -0.942 -1.466 -1.361
F -0.928 -1.215 -2.716
H 1.445 2.376 1.441
H 0.228 2.164 2.812
H 1.636 -1.702 0.378
H 2.448 -0.139 0.391
H 1.870 -0.820 -1.136
H -1.709 1.401 -0.492
H -1.320 0.629 1.010
H -1.926 -1.846 -1.097
H -0.151 -2.182 -1.154

Product (Å), at +13 kJ/mol:
C 0.926 1.422 2.004
C -0.078 0.836 1.323
C 0.095 0.006 0.166
C 1.465 -0.444 -0.234
N -0.988 -0.310 -0.564
N -2.213 0.188 -0.502
C -0.906 -1.357 -1.570
F -0.356 -0.857 -2.721
H 1.952 1.367 1.672
H 0.725 1.968 2.912
H 1.939 -1.003 0.574
H 2.092 0.428 -0.435
H 1.474 -1.045 -1.136
H -2.165 1.014 0.092
H -1.087 0.939 1.705
H -1.926 -1.666 -1.766
H -0.282 -2.172 -1.217

Changing bonds at start, saddle and product (Å; atoms numbered as listed): N6–H15 1.01, 1.37, 2.59; C2–H15 2.72, 1.36, 1.08


CC(=O)CCN(C#[NH+])[B-](F)(F)F → CC(=O)CCN(B(F)F)C(=N)F ([1,3] shift of a group)

Reactant (Å):
C 0.732 0.596 -0.921
N -0.595 0.104 -1.347
C -1.644 0.724 -1.090
N -2.698 1.194 -0.762
C 1.160 -0.074 0.369
C 0.384 0.428 1.565
C 0.699 -0.199 2.894
O -0.439 1.312 1.447
H 1.408 0.344 -1.733
H 0.694 1.676 -0.802
H -3.210 1.862 -1.318
H 2.224 0.109 0.546
H 1.041 -1.155 0.289
H 1.622 0.241 3.277
H 0.859 -1.272 2.800
H -0.103 0.004 3.597
B -0.682 -1.354 -2.190
F -1.990 -1.475 -2.540
F 0.175 -1.183 -3.235
F -0.252 -2.291 -1.291

Transition state (Å), 135 kJ/mol above it:
C 1.155 0.032 -0.539
N -0.084 0.005 -1.297
C -1.003 0.929 -1.204
N -1.340 1.971 -0.671
C 1.137 -0.951 0.630
C -0.021 -0.690 1.573
C 0.053 0.539 2.445
O -0.963 -1.447 1.622
H 1.969 -0.217 -1.218
H 1.313 1.053 -0.194
H -2.194 2.444 -0.912
H 2.083 -0.852 1.168
H 1.042 -1.969 0.259
H 0.468 1.392 1.912
H 0.708 0.323 3.291
H -0.938 0.779 2.816
B -0.710 -0.923 -2.335
F -1.934 0.175 -2.323
F -0.161 -0.915 -3.551
F -1.196 -2.087 -1.913

Product (Å), at +36 kJ/mol:
C 0.934 0.158 -0.836
N -0.355 -0.192 -1.451
C -1.420 0.610 -1.100
N -1.338 1.609 -0.342
C 1.207 -0.643 0.440
C 0.106 -0.461 1.465
C 0.244 0.687 2.425
O -0.840 -1.219 1.485
H 1.717 -0.048 -1.560
H 0.918 1.224 -0.631
H -2.250 2.038 -0.228
H 2.165 -0.313 0.845
H 1.270 -1.702 0.196
H 0.513 1.596 1.888
H 1.047 0.464 3.130
H -0.684 0.835 2.966
B -0.437 -1.377 -2.238
F -2.559 0.211 -1.665
F 0.675 -2.073 -2.409
F -1.526 -1.812 -2.823

Changing bonds at start, saddle and product (Å; atoms numbered as listed): B17–F18 1.36, 1.64, 2.71; C3–F18 2.66, 1.64, 1.33